Lowest calculated barriers found (electronic energies, gas phase; from a machine-learned potential, ±0.015 eV)

C=CCC1=CC(=C)C1

| product | reaction energy (eV) | barrier (eV) |
|---|---|---|
| C=C=CC(=C)CC=C | 0.14 | 1.79 |
| C1=C2CC[C@@H]3C[C@]13C2 | 2.74 | 2.83 |
| C=C/C=C1\C=C(C)C1 | -0.24 | 3.08 |
| C=CCC1=CC(C)=C1 | 1.41 | 3.69 |